Computed reactions, easiest found (gas phase, electronic energies; reactants and products apart; closed-shell steps only; from a machine-learned potential)

From C#CCC#CC[N+](=O)[O-]

| product | barrier (kcal/mol) | reaction energy (kcal/mol) | kind |
|---|---|---|---|
| C#CCC(=C=C)ON=O | 41.8 ± 0.6 | -0.1 ± 0.6 | [2,3] sigmatropic shift |
| C#CCC#C/C=[N+](\[O-])O | 60.7 ± 0.6 | 7.8 ± 0.6 | [1,3] hydrogen shift |
| C#CCC#CCON=O | 63.3 ± 0.7 | 1.3 ± 0.6 | [1,2] shift of a group |
| C#CCC#C/C=[N+](/[O-])O | 64.2 ± 0.6 | 8.4 ± 0.6 | [1,3] hydrogen shift |


From C=CC(C)(C)C[SiH3]

| product | barrier (kcal/mol) | reaction energy (kcal/mol) | kind |
|---|---|---|---|
| C=[SiH2].CC=C(C)C | 62.2 ± 0.5 | 38.9 ± 0.5 |  |
| C[C@@H]1[C@H]([SiH3])C1(C)C | 81.2 ± 2.1 | 3.3 ± 0.5 |  |
| C[C@@H]1C[C@@]1(C)C[SiH3] | 84.0 ± 2.1 | 4.9 ± 0.5 |  |
| C=CC1(C)C[SiH2]C1.[H][H] | 85.7 ± 0.5 | 29.1 ± 0.5 | loss of hydrogen |
| CC(C)(C)/C=C\[SiH3] | 88.0 ± 0.5 | 0.3 ± 0.5 |  |
| C=C=C(C)C.C[SiH3] | 123.2 ± 0.5 | 29.2 ± 0.5 |  |


From C=C[C@@H](O)[C@@H]1N=N[C@@H]1N(C)C

| product | barrier (kcal/mol) | reaction energy (kcal/mol) | kind |
|---|---|---|---|
| C=CC(O)/C=N\N=C\N(C)C | 28.8 ± 0.8 | -23.1 ± 0.8 | ring opening |
| C=CC(O)/C=C\N(C)C.N#N | 39.6 ± 2.1 | -55.5 ± 0.8 | retro-[2+2] cycloaddition |
| C=C[C@@H](O)[C@H]1C=NN1.C=NC | 54.4 ± 0.8 | 18.1 ± 0.8 |  |
| C=C[C@@H](O)[C@@H](/C=N/C)/N=N/C | 77.5 ± 0.8 | -14.9 ± 0.8 |  |


From O=C1OC(O)[BH-]1[SH+]n1[nH]oc(=O)[nH]s1

| product | barrier (kcal/mol) | reaction energy (kcal/mol) | kind |
|---|---|---|---|
| O=c1[nH]sn(S[BH-](C#[O+])C(O)O)[nH]o1 | 17.5 ± 1.0 | -26.3 ± 1.0 |  |
| O=COC(O)BSn1[nH]oc(=O)[nH]s1 | 24.2 ± 1.0 | -21.6 ± 1.0 |  |


From OCC#CCCF

| product | barrier (kcal/mol) | reaction energy (kcal/mol) | kind |
|---|---|---|---|
| C=CC#CCO.F | 62.1 ± 0.5 | 11.2 ± 0.5 | loss of hydrogen fluoride |
| C=C=C=CCF.O | 70.4 ± 0.5 | 19.7 ± 0.5 | loss of water |
| C=C=C(O)CCF | 70.9 ± 0.5 | -3.2 ± 0.5 | [1,3] shift of a group |
| OCC(F)=C1CC1 | 75.7 ± 0.5 | 3.5 ± 0.5 |  |
| FCC/C=C1\CO1 | 80.2 ± 0.5 | 6.4 ± 0.5 |  |
| C#CCCF.C=O | 85.1 ± 0.5 | 19.7 ± 0.5 | loss of formaldehyde |
| C#CCO.C=CF | 119.5 ± 0.5 | 27.8 ± 0.5 |  |


From C#CCC#CC(F)(F)F

| product | barrier (kcal/mol) | reaction energy (kcal/mol) | kind |
|---|---|---|---|
| FC(F)(F)C#CC1C=C1 | 70.0 ± 0.6 | 15.9 ± 0.6 |  |
| C#CC1C=C1C(F)(F)F | 72.1 ± 0.6 | 14.6 ± 0.6 |  |
| C#CC=C=C=C(F)F.F | 74.9 ± 0.6 | 31.7 ± 0.7 | loss of hydrogen fluoride |


From COCC1CCCNC1

| product | barrier (kcal/mol) | reaction energy (kcal/mol) | kind |
|---|---|---|---|
| C=CCC(CN)COC | 80.7 ± 0.6 | 15.1 ± 0.6 |  |
| C=O.CC1CCCNC1 | 87.9 ± 2.1 | 7.5 ± 0.6 | loss of formaldehyde |
| COC1(C)CCCNC1 | 103.9 ± 0.6 | -4.8 ± 0.6 |  |
| C=NCC(CC)COC | 108.8 ± 0.6 | 16.0 ± 0.6 |  |
| C=NCCCCCOC | 111.8 ± 0.6 | 16.6 ± 0.6 |  |


From N#CCC#COc1ccccc1

| product | barrier (kcal/mol) | reaction energy (kcal/mol) | kind |
|---|---|---|---|
| N#CCC1=[C-][O+]=C2C=CC=CC12 | 51.2 ± 0.8 | 40.1 ± 0.9 | ring closure (ring of 5) |
| N#CCC=C=O.c1ccccc#1 | 66.9 ± 0.8 | 48.2 ± 0.8 |  |
| N#C/C=C\[C]Oc1ccccc1 | 70.2 ± 0.9 | 20.0 ± 0.8 | [1,2] hydrogen shift |
| C(#CC1C=N1)Oc1ccccc1 | 77.8 ± 2.2 | 40.9 ± 0.8 |  |


From O=C1C=C2COC12

| product | barrier (kcal/mol) | reaction energy (kcal/mol) | kind |
|---|---|---|---|
| O=C=CC1=COC1 | 12.7 ± 0.3 | -29.4 ± 0.3 | ring opening |
| O=CC1[C@@H]2C(=O)[C@@H]12 | 58.8 ± 0.3 | -28.8 ± 0.3 |  |


From C=C=CC1SS1.NSC(O)=S

| product | barrier (kcal/mol) | reaction energy (kcal/mol) | kind |
|---|---|---|---|
| C=C(CC1SS1)SC(=O)SN | 23.9 ± 0.8 | -37.9 ± 0.8 | addition |
| C=CC(SC(=O)SN)C1SS1 | 26.2 ± 0.8 | -36.4 ± 0.8 | addition |
| C/C(=C/C1SS1)SC(=O)SN | 31.4 ± 0.9 | -41.1 ± 0.8 | addition |
| C=C1[C@@H](C=S)SS[C@@]1(O)SN | 37.8 ± 0.8 | -29.8 ± 0.8 |  |
| C=C(CC1SS1)OC(=S)SN | 47.8 ± 0.8 | -24.1 ± 0.8 | addition |


From COC/C=[N+](/C)[BH-](C)C

| product | barrier (kcal/mol) | reaction energy (kcal/mol) | kind |
|---|---|---|---|
| COCCN(C)B(C)C | 31.8 ± 0.6 | -31.4 ± 0.6 | [1,3] hydrogen shift |
| CBN(C)C(C)COC | 43.3 ± 0.6 | -23.4 ± 0.6 | [1,3] shift of a group |
| C=C[NH+](C)[B-](C)(C)OC | 57.6 ± 0.6 | -27.9 ± 0.6 |  |
| C/N=C/B(C)C.COC | 93.5 ± 0.6 | 18.5 ± 0.6 |  |
| CBN=CCOC.CC | 103.8 ± 0.6 | -2.4 ± 0.6 | loss of ethane |


From CC1=CCC(F)NC1

| product | barrier (kcal/mol) | reaction energy (kcal/mol) | kind |
|---|---|---|---|
| CC1=CCC=NC1.F | 38.7 ± 0.6 | 13.3 ± 0.6 | loss of hydrogen fluoride |
| CC1=CC=CNC1.F | 40.6 ± 0.6 | 14.2 ± 0.6 | loss of hydrogen fluoride |
| CC1=C[CH-]C(F)[NH2+]C1 | 72.9 ± 0.6 | 53.6 ± 0.6 | hydrogen shift |
| C[C@@]12CC[C@]1(F)NC2 | 85.2 ± 0.6 | 28.4 ± 0.6 |  |
| C/C=C(/C)C/N=C\F | 109.3 ± 0.6 | 17.8 ± 0.6 |  |